Addition: 6 computed examples (electronic energies, gas phase; relative to separate molecules; closed-shell steps only; from a machine-learned potential)

barrier, reaction energy in kJ/mol
NCC=O.c1cc[nH]c1 → NCC(=O)C1C=CNC1: 255 ± 3, -13 ± 3
C=CCC=O.CC(=O)O → C=CCC(O)OC(C)=O: 42 ± 2, -61 ± 2
BO.c1coc(-c2ccncc2)c1 → OBC1C=NC=C/C1=C1/CC=CO1: 195 ± 4, 45 ± 4
Br.CCc1ccco1 → CCC1=CCC(Br)O1: 121 ± 2, -23 ± 2
Oc1ccccc1.[SiH3]c1ccco1 → Oc1ccc([C@@H]2C=C[C@@H]([SiH3])O2)cc1: 240 ± 4, 2 ± 4
O=C(O)c1ccco1.[SiH4] → O=C(O)[C@@H]1C=C[C@@H]([SiH3])O1: 170 ± 3, -14 ± 3